Computed reactions, easiest found (gas phase, electronic energies; reactants and products apart)

Start: CC(=O)B1CC1.CCC(Cl)Cl

| product | reaction energy (kJ/mol) | barrier (kJ/mol) | kind |
|---|---|---|---|
| CCB(CCC(Cl)Cl)C(C)=O | -185 ± 3 | 55 ± 3 |  |

* * *

Start: CCOc1c(C)cnn1O

| product | reaction energy (kJ/mol) | barrier (kJ/mol) | kind |
|---|---|---|---|
| CCOc1c(C)c[nH][n+]1[O-] | 26 ± 3 | 165 ± 3 | [1,3] hydrogen shift |
| C=C.CC1C=NN(O)C1=O | 73 ± 3 | 200 ± 3 | loss of ethylene |
| C=C.Cc1cnn(O)c1O | 76 ± 3 | 273 ± 3 | loss of ethylene |
| CCO/C(=N/O)C1(C)C=N1 | 106 ± 3 | 279 ± 9 | [1,3] shift of a group |
| CCOC1C(C)=CN=[N+]1[O-] | 50 ± 3 | 333 ± 3 | [1,3] hydrogen shift |
| CC1=CNN(O)[C@@]12O[C@H]2C | 111 ± 3 | 372 ± 3 |  |

* * *

Start: [O-]/C=C1\NC=C=[N+]1[SiH2]S

| product | reaction energy (kJ/mol) | barrier (kJ/mol) | kind |
|---|---|---|---|
| N#C/C=[NH+]\C(=C/[O-])[SiH2]S | 3 ± 3 | 215 ± 3 |  |
| O=CC1=NC[C]N1[SiH2]S | 32 ± 3 | 226 ± 3 | [1,2] hydrogen shift |

* * *

Start: CC(=O)CC(C)(S)CN

| product | reaction energy (kJ/mol) | barrier (kJ/mol) | kind |
|---|---|---|---|
| C[C@@]1(S)CN[C@@](C)(O)C1 | -17 ± 3 | 147 ± 3 |  |
| C=C(C)O.CC(=S)CN | 134 ± 3 | 178 ± 3 |  |
| C=C(O)CC(C)(S)CN | 50 ± 3 | 298 ± 3 | [1,3] hydrogen shift |
| C/C(O)=C/C(C)(S)CN | 55 ± 3 | 298 ± 3 | [1,3] hydrogen shift |
| CC(=O)NCC(C)(C)S | -61 ± 3 | 333 ± 3 |  |
| CC(=S)CN.CC(C)=O | 88 ± 3 | 340 ± 3 | loss of acetone |

* * *

Start: C=NC(=O)N(C)CC

| product | reaction energy (kJ/mol) | barrier (kJ/mol) | kind |
|---|---|---|---|
| CCN(C)CN=C=O | 3 ± 2 | 194 ± 2 | [1,3] shift of a group |
| C/C=N/C.CN=C=O | 61 ± 2 | 196 ± 2 |  |
| C=NCC.CN=C=O | 77 ± 2 | 206 ± 2 |  |
| C=C.C=N/C(O)=N\C | 157 ± 2 | 267 ± 2 | loss of ethylene |
| C#N.CCN(C)[C]O | 228 ± 2 | 322 ± 3 | loss of hydrogen cyanide |
| C=NC.CCN=C=O | 75 ± 2 | 360 ± 2 |  |
| C=C.C=NC(=O)NC | 84 ± 2 | 371 ± 2 | loss of ethylene |

* * *

Start: OC1=CSC(O)NC1

| product | reaction energy (kJ/mol) | barrier (kJ/mol) | kind |
|---|---|---|---|
| O=CNC/C(O)=C\S | -54 ± 2 | 101 ± 2 |  |
| O=CNCC(O)C=S | -43 ± 2 | 122 ± 2 |  |
| NC/C(O)=C\SC=O | -12 ± 2 | 174 ± 2 |  |
| O.OC1=CSC=NC1 | 18 ± 2 | 208 ± 2 | loss of water |
| O[C@@]12CN[C@@H](O1)SC2 | -35 ± 2 | 231 ± 2 |  |
| O/C=N\CC(O)C=S | 11 ± 2 | 242 ± 3 |  |

* * *

Start: N=CC1=CCC2=C1ON2

| product | reaction energy (kJ/mol) | barrier (kJ/mol) | kind |
|---|---|---|---|
| N=CC1=CCC(=N)C1=O | -375 ± 3 | 55 ± 9 | ring opening |
| N=CC1=C2ONC2C=C1 | -25 ± 3 | 170 ± 3 | [1,5] hydrogen shift |

* * *

Start: CCSCC1=C=CCC(C)C1

| product | reaction energy (kJ/mol) | barrier (kJ/mol) | kind |
|---|---|---|---|
| C#CC(=C)CSCC.C=CC | 78 ± 3 | 212 ± 3 | retro-[4+2] cycloaddition |
| C=C(C)CC=C=CCSCC | -28 ± 3 | 241 ± 3 |  |
| C=C.CC1CC=C=C(CS)C1 | 111 ± 3 | 328 ± 3 | loss of ethylene |
| C=C/C=C(\CC=C)CSCC | -81 ± 3 | 418 ± 4 |  |
| CC=C=C(/C=C\C)CSCC | -40 ± 3 | 450 ± 3 |  |